Computed reactions and their energies (electronic energies, gas phase; products apart; closed-shell steps only)

**COc1ccc([SiH3])cc1**

| product | reaction energy (kcal/mol) | kind |
|---|---|---|
| CO[C@@]12C=C[C@@]3([SiH3])[C@@H]1[C@H]32 | +77.1 ± 0.7 |  |
| C=O.[SiH3]c1ccccc1 | +13.7 ± 0.6 | loss of formaldehyde |

**O=C(O)Cc1ccc(C2CO2)cc1**

| product | reaction energy (kcal/mol) | kind |
|---|---|---|
| O=CCc1ccc(CC(=O)O)cc1 | -21.1 ± 0.5 |  |
| CC(=O)c1ccc(CC(=O)O)cc1 | -29.9 ± 0.5 |  |
| Cc1ccc(C2CO2)cc1.O=C=O | -6.4 ± 0.5 | loss of carbon dioxide |
| O=C/C=C1/C=CC(CC(=O)O)=CC1 | +3.2 ± 0.5 |  |

**CCc1ccc(P(C)C)cc1**

| product | reaction energy (kcal/mol) | kind |
|---|---|---|
| CCC1=C=CC(P(C)C)=CC1 | +73.5 ± 0.8 | [1,5] hydrogen shift |

**NC(=O)c1ccc(-c2ccccc2)cc1**

| product | reaction energy (kcal/mol) | kind |
|---|---|---|
| N=C(O)c1ccc(-c2ccccc2)cc1 | +11.3 ± 1.1 | [1,3] hydrogen shift |
| N=C=O.c1ccc(-c2ccccc2)cc1 | +17.9 ± 1.1 | loss of isocyanic acid |

**Nc1ccc(OO)cc1**

| product | reaction energy (kcal/mol) | kind |
|---|---|---|
| NC1=CC(O)C(=O)C=C1 | -43.5 ± 0.6 | [1,3] shift of a group |

**CS(=O)c1ccc(CCl)cc1**

| product | reaction energy (kcal/mol) | kind |
|---|---|---|
| [CH2-][S+](O)c1ccc(CCl)cc1 | +29.3 ± 0.8 | [1,3] hydrogen shift |
| C[S+]1OC2(CCl)C=C[C-]1C=C2 | +75.7 ± 0.9 | ring closure (ring of 6) |
| CSC1=CC=C(CCl)C1C=O | +11.2 ± 0.8 |  |